Lowest calculated barriers found (electronic energies, gas phase; reactants and products apart; closed-shell steps only)

Reactant: NN(S)S/N=C(/O)CO
Product: [NH3+]N([S-])S/N=C(/O)CO
Barrier: 33 ± 1 kcal/mol
Reaction energy: 23 ± 1 kcal/mol

Reactant: NN(S)S/N=C(/O)CO
Product: CO.NN(S)SN=C=O
Barrier: 88 ± 1 kcal/mol
Reaction energy: 10 ± 1 kcal/mol

---

Reactant: C1=C(N2NO2)C1.CC1(P)CC1=O
Product: C[C@@]1(P)C[C@H]2C[C@@]2(N2NO2)C1=O
Barrier: 24 ± 1 kcal/mol
Reaction energy: -97 ± 1 kcal/mol

---

Reactant: C#N.CC(OS(C)(=O)=O)[N+](=O)[O-]
Product: CC(OS(C)(=O)=O)N1OC=NO1
Barrier: 43 ± 1 kcal/mol
Reaction energy: 25 ± 1 kcal/mol

---

Reactant: CC(C=O)N=O.CN(S)C(O)=S
Product: C[C@@H](N=O)[C@H](O)SC(=O)N(C)S
Barrier: -2 ± 1 kcal/mol
Reaction energy: -24 ± 1 kcal/mol

Reactant: CC(C=O)N=O.CN(S)C(O)=S
Product: CC(C=O)N(O)SC(=O)N(C)S
Barrier: 12 ± 1 kcal/mol
Reaction energy: -25 ± 1 kcal/mol

Reactant: CC(C=O)N=O.CN(S)C(O)=S
Product: C[C@@H](N=O)[C@H](O)SN(C)C(O)=S
Barrier: 31 ± 1 kcal/mol
Reaction energy: -20 ± 1 kcal/mol

Reactant: CC(C=O)N=O.CN(S)C(O)=S
Product: C[C@@H](N=O)[C@H](O)OC(=S)N(C)S
Barrier: 39 ± 1 kcal/mol
Reaction energy: -17 ± 1 kcal/mol

---

Reactant: COBC(C)C.Cl/C=N/Cl
Product: COB(C(C)C)N(Cl)CCl
Barrier: 26 ± 1 kcal/mol
Reaction energy: -46 ± 1 kcal/mol

Reactant: COBC(C)C.Cl/C=N/Cl
Product: COB(/C(Cl)=N\Cl)C(C)C.[H][H]
Barrier: 44 ± 1 kcal/mol
Reaction energy: -3 ± 1 kcal/mol

Reactant: COBC(C)C.Cl/C=N/Cl
Product: CC(C)BOC(Cl)N(C)Cl
Barrier: 70 ± 1 kcal/mol
Reaction energy: -19 ± 1 kcal/mol

---

Reactant: C/C=C(\C)[C@@H](CC)[Si@H](C)O
Product: CC[C@@H]1[C@@H](C)[C@H](C)O[Si@H]1C
Barrier: 74 ± 1 kcal/mol
Reaction energy: -6 ± 1 kcal/mol

Reactant: C/C=C(\C)[C@@H](CC)[Si@H](C)O
Product: C/C=C(\C)CCC.C=[SiH]O
Barrier: 93 ± 1 kcal/mol
Reaction energy: 55 ± 1 kcal/mol

---

Reactant: C#CCN(C)C.C/C(P)=C\N
Product: C=C(CN(C)C)C(C)(P)C=N
Barrier: 34 ± 1 kcal/mol
Reaction energy: -34 ± 1 kcal/mol

Reactant: C#CCN(C)C.C/C(P)=C\N
Product: CN(C)C/C=C/C(C)(P)C=N
Barrier: 39 ± 1 kcal/mol
Reaction energy: -34 ± 1 kcal/mol

---

Reactant: C=CC(N)OCl.COON=S
Product: COONSC/C=C(\N)OCl
Barrier: 17 ± 1 kcal/mol
Reaction energy: -27 ± 1 kcal/mol

Reactant: C=CC(N)OCl.COON=S
Product: COONSC/C=C(/N)OCl
Barrier: 18 ± 1 kcal/mol
Reaction energy: -24 ± 1 kcal/mol

---

Reactant: C1=C[C@H]2S[C@@H]12.CSCC(=S)S
Product: CSCC(=S)S[C@@H]1C[C@H]2S[C@@H]12
Barrier: 14 ± 1 kcal/mol
Reaction energy: -38 ± 1 kcal/mol

Reactant: C1=C[C@H]2S[C@@H]12.CSCC(=S)S
Product: CS/C=C(\S)S[C@@H]1C[C@@H]2S[C@@H]21
Barrier: 27 ± 1 kcal/mol
Reaction energy: -32 ± 1 kcal/mol

---

Reactant: NC1CCC(=S)OC1
Product: S[C@@]12CC[C@@H](CO1)N2
Barrier: 46 ± 1 kcal/mol
Reaction energy: 2 ± 1 kcal/mol

Reactant: NC1CCC(=S)OC1
Product: OCC1CCC(=S)N1
Barrier: 47 ± 1 kcal/mol
Reaction energy: -13 ± 1 kcal/mol

Reactant: NC1CCC(=S)OC1
Product: NC1CC=C(S)OC1
Barrier: 56 ± 1 kcal/mol
Reaction energy: 7 ± 1 kcal/mol

Reactant: NC1CCC(=S)OC1
Product: C=C(N)CCC(=O)S
Barrier: 60 ± 1 kcal/mol
Reaction energy: -4 ± 1 kcal/mol

Reactant: NC1CCC(=S)OC1
Product: N.S=C1CCC=CO1
Barrier: 68 ± 1 kcal/mol
Reaction energy: 12 ± 1 kcal/mol

Reactant: NC1CCC(=S)OC1
Product: N.S=C1CC=CCO1
Barrier: 69 ± 1 kcal/mol
Reaction energy: 15 ± 1 kcal/mol

Reactant: NC1CCC(=S)OC1
Product: NC(C=O)CCC=S
Barrier: 72 ± 1 kcal/mol
Reaction energy: 12 ± 1 kcal/mol

Reactant: NC1CCC(=S)OC1
Product: C=C(N)CCC(O)=S
Barrier: 72 ± 1 kcal/mol
Reaction energy: -1 ± 1 kcal/mol

Reactant: NC1CCC(=S)OC1
Product: CCC(=S)OCC=N
Barrier: 101 ± 1 kcal/mol
Reaction energy: 11 ± 1 kcal/mol

Reactant: NC1CCC(=S)OC1
Product: COC(=S)CCC=N
Barrier: 107 ± 1 kcal/mol
Reaction energy: 8 ± 1 kcal/mol

---

Reactant: CN.CS(=O)(=O)OCCCC#N
Product: CNC(=N)CCCOS(C)(=O)=O
Barrier: 54 ± 1 kcal/mol
Reaction energy: -13 ± 1 kcal/mol

Reactant: CN.CS(=O)(=O)OCCCC#N
Product: CS(=O)(=O)OCCCC(=N)CN
Barrier: 95 ± 1 kcal/mol
Reaction energy: -7 ± 1 kcal/mol

---

Reactant: CNO[C@@]1(C)[C@H](C)[C@H]1CN
Product: CN[C@H](C)[C@@H](CN)C(C)=O
Barrier: 42 ± 2 kcal/mol
Reaction energy: -54 ± 1 kcal/mol

Reactant: CNO[C@@]1(C)[C@H](C)[C@H]1CN
Product: CCC(C)(/C=C/N)ONC
Barrier: 71 ± 2 kcal/mol
Reaction energy: -11 ± 1 kcal/mol

Reactant: CNO[C@@]1(C)[C@H](C)[C@H]1CN
Product: C=N.C[C@@H]1[C@@H](CN)[C@@]1(C)O
Barrier: 72 ± 1 kcal/mol
Reaction energy: -19 ± 1 kcal/mol

Reactant: CNO[C@@]1(C)[C@H](C)[C@H]1CN
Product: CC1=C(C)C1CN.CNO
Barrier: 87 ± 1 kcal/mol
Reaction energy: 38 ± 1 kcal/mol

Reactant: CNO[C@@]1(C)[C@H](C)[C@H]1CN
Product: C=N.CNO[C@]1(C)C[C@H]1C
Barrier: 105 ± 1 kcal/mol
Reaction energy: 23 ± 1 kcal/mol